Computed reactions, easiest found (gas phase, no zero-point energy; products apart, ions in contact; from a machine-learned potential)

# C=C1[C@@H]2C[C@@H](Cl)[C@@]1(C)N(C)C2
- C=NC[C@H]1C[C@@H](Cl)C(C)=C1C: activation energy 44.5 ± 0.8 kcal/mol   reaction energy -6.4 ± 0.8 kcal/mol
- C=C1C2C=CC1(C)[NH+](C)C2.[Cl-]: activation energy 67.2 ± 0.8 kcal/mol   reaction energy 6.9 ± 0.8 kcal/mol  (loss of chloride)
- C=C[C@@]1(C)[C@H](Cl)CC=CN1C: activation energy 67.9 ± 0.8 kcal/mol   reaction energy 1.9 ± 0.8 kcal/mol
- C.C=C1[C@H]2C=N[C@]1(C)[C@H](Cl)C2: activation energy 80.0 ± 2.1 kcal/mol   reaction energy 7.8 ± 0.8 kcal/mol  (loss of methane)